Calculated reaction energies (gas phase, no zero-point energy; products apart; closed-shell steps only; from a machine-learned potential)

C=NCC(C)CBr

| product | reaction energy (kcal/mol) |
|---|---|
| Br.C=NCC(=C)C | +21.4 ± 0.5 |
| C=CCBr.C=NC | +28.2 ± 0.5 |
| C/C=C\Br.C=NC | +27.3 ± 0.5 |
| C=NCC(C)(C)Br | -2.2 ± 0.5 |
| C=NCC(Br)CC | +0.7 ± 0.5 |
| Br.[C-]#[N+]CC(C)C | +14.1 ± 0.6 |


C=CC(=C)C(C)=O

| product | reaction energy (kcal/mol) |
|---|---|
| CC(=O)C1=CCC1 | +6.7 ± 0.3 |
| C=CC1(C)CC1=O | +25.7 ± 0.3 |
| C=CC(=C)C(=C)O | +11.6 ± 0.3 |
| C=C=O.C=CC=C | +27.9 ± 0.3 |


C=CC(CCl)OC(=O)C[SiH3]

| product | reaction energy (kcal/mol) |
|---|---|
| O=C(C[SiH3])OC/C=C\CCl | +0.7 ± 0.7 |
| C=C/C=C\Cl.O=C(O)C[SiH3] | +11.3 ± 0.7 |
| C[C@H]1O/C(=C\[SiH3])O[C@H]1CCl | +7.6 ± 0.7 |
| C=C=CCCl.O=C(O)C[SiH3] | +26.0 ± 0.7 |
| C=CC(CCl)O/C(O)=C/[SiH3] | +24.0 ± 0.7 |
| C=CC(=C)OC(=O)C[SiH3].Cl | +15.9 ± 0.7 |
| C=CC(O)CCl.O=C=C[SiH3] | +30.3 ± 0.7 |
| C=CC(=O)CCl.O=CC[SiH3] | +27.0 ± 0.7 |


C#C[C@H]1OC(=O)[C@H](O)[C@H]1C

| product | reaction energy (kcal/mol) |
|---|---|
| C#C[C@H]1O[C@]2(O)O[C@@H]2[C@H]1C | +31.3 ± 0.4 |
| C=C=COC(=O)C(O)C=C | +20.2 ± 0.4 |
| C[C@H]1C=C=COC(=O)[C@@H]1O | +14.7 ± 0.4 |
| C#CC1OC(=O)C=C1C.O | +7.2 ± 0.4 |
| C#C/C=C(/C)C(O)C(=O)O | +1.1 ± 0.4 |
| C#CC(=O)[C@H](C)[C@@H](O)C=O | +17.7 ± 0.4 |
| C#CC(C=C)O/C(O)=C\O | +49.8 ± 0.4 |
| C#CC(CC)OC(=O)C=O | +14.4 ± 0.4 |


C#CC(=C)/C=C/[SiH3]

| product | reaction energy (kcal/mol) |
|---|---|
| C#CC1=CC([SiH3])C1 | +10.3 ± 0.5 |
| C#C[SiH3].C=C=C=C | +43.9 ± 0.5 |


C=C/C=C\[N+](=O)[O-]

| product | reaction energy (kcal/mol) |
|---|---|
| [O-][N+]1=CC=CCO1 | +2.8 ± 0.5 |
| C=C=C/C=[N+](/[O-])O | +21.4 ± 0.5 |
| C=C/C=C\ON=O | -1.5 ± 0.5 |
| C=CC=C=[N+]([O-])O | +37.7 ± 0.5 |


N[C@]12CN[C@H]1S2

| product | reaction energy (kcal/mol) |
|---|---|
| [NH2+]=C1CNC1[S-] | +24.5 ± 0.4 |
| NC1(C=S)CN1 | -1.2 ± 0.4 |
| NC1CNC1=S | -19.9 ± 0.5 |
| [CH]NCC(N)=S | +13.4 ± 0.4 |
| NC1NCC1=S | -3.2 ± 0.4 |
| N=CC1(N)CS1 | -18.6 ± 0.4 |
| NC1=CNC1S | +3.5 ± 0.4 |
| NC1(S)C=NC1 | -0.2 ± 0.4 |
| N[C@@]12CN1[C@H]2S | +17.4 ± 0.4 |


C#C[S+]1[BH2-]C12COC2

| product | reaction energy (kcal/mol) |
|---|---|
| BC1=COC1.C=C=S | +3.0 ± 0.6 |
| BC1(C=C=S)COC1 | -12.1 ± 0.6 |